Computed activation energies (electronic energies, gas phase; relative to separate molecules; closed-shell steps only; machine-learned potential)

From O=C1C[C@@H]2C[C@@]1(F)O2
  C=CCC(=O)C(=O)F   barrier 36 ± 1 kcal/mol
  O=C1C=CCC1(O)F   barrier 63 ± 1 kcal/mol

* * *

From CN1C(=C=O)C(=O)C1S
  CNC(=C=O)C(=O)C=S   barrier 28 ± 1 kcal/mol
  CN(C=S)C=C=O.[C-]#[O+]   barrier 37 ± 1 kcal/mol  (loss of carbon monoxide)
  C[N+]1=C(C=O)C(=O)C1[S-]   barrier 43 ± 1 kcal/mol  ([1,5] hydrogen shift)
  C/N=C/S.O=C=C=C=O   barrier 61 ± 1 kcal/mol  (retro-[2+2] cycloaddition)
  C=NC(S)C(=O)C#CO   barrier 61 ± 1 kcal/mol

* * *

From CCCC(C)(N=O)SNC
  CCC/C(C)=N/[O-].C[NH+]=S   barrier 33 ± 2 kcal/mol  (dissociation)

* * *

From C[C@@H]([C@H](N)O)N(N)C(=O)F
  CC(C=O)N(N)C(=O)F.N   barrier 38 ± 1 kcal/mol  (loss of ammonia)
  C[C@H]1[C@H](N)OC(=O)N1N.F   barrier 43 ± 1 kcal/mol  (loss of hydrogen fluoride)
  C[C@H]1[C@@H](O)N[C@@](O)(F)N1N   barrier 45 ± 1 kcal/mol
  CC(C=N)N(N)C(=O)F.O   barrier 58 ± 1 kcal/mol  (loss of water)
  C=CC(N)O.N/N=C(\O)F   barrier 66 ± 1 kcal/mol
  C[C@@H]([C@H](N)O)N1N[C@]1(O)F   barrier 75 ± 1 kcal/mol
  CCN(N)C(=O)F.NC=O   barrier 80 ± 1 kcal/mol

* * *

From C=C1BP1.CN1C(=O)N(CF)N1O
  C=C(BO)/P=C([O-])\[N+](CF)=N/NC   barrier 36 ± 1 kcal/mol

* * *

From NBOC[BH2-][NH+]1CC(O)P1
  C=CO.NBOC[BH2-][NH+]=P   barrier 57 ± 1 kcal/mol  (retro-[2+2] cycloaddition)
  CC(O)PNBCOBN   barrier 77 ± 1 kcal/mol